Easiest reactions found, calculated (gas phase, no zero-point energy; reactants and products apart; closed-shell steps only; from a machine-learned potential)

reaction, barrier, reaction energy (kcal/mol)
CC1=C(NN)C1.Cc1n[nH]cc1Cl>>CC1=NNC[C@@]1(Cl)[C@@]1(C)C/C1=N/N  43 ± 1  -21 ± 1
O=C(O)CC1=CC1Oc1ccccc1>>O=C(O)CC1=C[C@@H]1[C@H]1C=CC=CC1=O  39 ± 1  12 ± 1
O=C(O)CC1=CC1Oc1ccccc1>>CC1=CC1Oc1ccccc1.O=C=O  76 ± 1  -7 ± 1
C=C(ON)/C(=C/C)CO>>C=O.CC=C=C(C)ON  52 ± 1  33 ± 1
C=C(ON)/C(=C/C)CO>>C=CC(=C)C(=C)ON.O  63 ± 1  11 ± 1
C=C(ON)/C(=C/C)CO>>C=C=C(CC)CO.N=O  66 ± 1  40 ± 2
C=C(ON)/C(=C/C)CO>>C=C(ON)C1(CC)CO1  72 ± 1  10 ± 1
C=C(ON)/C(=C/C)CO>>C=C(/C=C/C)ON.C=O  87 ± 1  17 ± 1
CC(=O)OCSCBr>>Br.C=[S+][CH-]OC(C)=O  55 ± 1  55 ± 1
CC(=O)OCSCBr>>C=O.CC(=O)SCBr  56 ± 1  25 ± 1
CC(=O)OCSCBr>>C=C=O.OCSCBr  74 ± 1  39 ± 1
CC(=O)OCSCBr>>C[C@@]1(O)OCS[C@H]1Br  75 ± 1  6 ± 1
CC(=O)OCSCBr>>C=C(O)OCSCBr  76 ± 1  29 ± 1
CC(=O)OCSCBr>>CC(=O)C(Br)SCO  84 ± 1  12 ± 1
CC(=O)OCSCBr>>C[C]O.O=CSCBr  104 ± 1  75 ± 1
COCCSCOC(F)(F)F>>C=CSCOC(F)(F)F.CO  71 ± 1  18 ± 1
COCCSCOC(F)(F)F>>COC(F)(F)F.COCC=S  74 ± 1  23 ± 1
COCCSCOC(F)(F)F>>C=COC.FC(F)(F)OCS  79 ± 1  20 ± 1
CC(=C=NC(=N)NP)OC=N>>CC(C#N)OC=N.N#CNP  32 ± 1  -7 ± 1
CC(=C=NC(=N)NP)OC=N>>CC(C#N)OC=N.N=C=NP  40 ± 1  -5 ± 1
CC#CC1=CC1C(=O)O>>CC#CC1=CC1.O=C=O  41 ± 1  -1 ± 1
CC#CC1=CC1C(=O)O>>CC1=C=C2[C@@H]3[C@H]2[C@]3(O)O1  81 ± 1  76 ± 1
CC#CC1=CC1C(=O)O>>CC(=C=C1C=C1)C(=O)O  88 ± 1  11 ± 1
O=C1CC2=CSN=C1C2(F)Cl>>N#CC(=O)C/C(C=S)=C(/F)Cl  9 ± 1  -46 ± 1
O=C1CC2=CSN=C1C2(F)Cl>>C#CCC(=O)/C(N=S)=C(/F)Cl  52 ± 2  13 ± 2
O=C1CC2=CSN=C1C2(F)Cl>>OC1=CC2=CSN=C1C2(F)Cl  81 ± 1  24 ± 1